Isomers by computed energy, kJ/mol (electronic energies, gas phase; best shapes found; machine-learned potential)

CC1(C)OCC(=O)S1 < CC1(S)CC(=O)CO1 < C=C(C)SC(=O)CO < CC1(C)OC=C(O)S1
0, 33 ± 2, 62 ± 2, 94 ± 2

S=Cc1ccco1 < S=C=C1CC=CO1 < O=CC1CC1=C=S < C1=COC2=C(C1)S2 < S=C=C1CC[C]O1
0, 130 ± 2, 164 ± 2, 273 ± 2, 298 ± 2

CO[B-](S)(Br)CC(=[NH2+])C(C)N ≈ COB(S)C[C@](N)(Br)[C@@H](C)N < COB(S)[C@](N)(CBr)[C@@H](C)N < COB(S)C([NH3+])(CBr)[C-](C)N
0, 0, 39 ± 3, 312 ± 3

C=C1C(=O)OCC1(C)C < CC(=O)C1=C(C)COC1 < C=C(C=O)C(C)(C)C=O < CC(=C=O)C(C)(C)C=O < CC1(C)COCC1=C=O < CC(C)=COCC=C=O < C=C(C)COCC=C=O < C[C@]12COC[C@@H]1C(=O)C2 < C=C(C)COCC#CO
0, 71 ± 2, 88 ± 2, 92 ± 2, 113 ± 2, 170 ± 2, 182 ± 2, 205 ± 2, 315 ± 2

N#CC(O)Cc1cccs1 < C=C1SC=CC1N=C=CO < O[C@H]1C[C@@]23C=C[C@@H](N=C12)S3
0, 237 ± 3, 260 ± 3

N#CCCC(=O)/C=C/C(F)F < N#CCCC(O)=C=CC(F)F < N=C1CCC(=C=CC(F)F)O1 < O=C1CC=C=NC(C(F)F)C1 < O=C(/C=C/C(F)F)CC1C=N1 < FC(F)C1C=C2CCC(=N1)O2
0, 97 ± 3, 99 ± 3, 109 ± 3, 186 ± 3, 247 ± 3